Isomers, calculated energies in kcal/mol (gas phase, electronic energies; best shapes found)

| isomer | energy |
|---|---|
| OCC1=NCSC1 | 0.0 |
| O/C=C1\CSCN1 | 13.4 ± 0.5 |
| C=N/C(=C\O)CS | 17.4 ± 0.5 |
| C=NC(C=S)CO | 27.1 ± 0.5 |
| OC[C-]1CSC=[NH+]1 | 39.5 ± 0.6 |

| isomer | energy |
|---|---|
| ClC1CC=NC1 | 0.0 |
| ClC1C=NCC1 | 0.7 ± 0.4 |
| C=N/C=C/CCl | 20.2 ± 0.4 |
| C=CC(Cl)N=C | 22.2 ± 0.4 |
| C=NCC(=C)Cl | 23.4 ± 0.4 |
| C=C(Cl)/C=N\C | 23.4 ± 0.4 |
| C=NC/C=C/Cl | 24.7 ± 0.4 |
| C=N[C@H]1C[C@@H]1Cl | 29.5 ± 0.4 |

| isomer | energy |
|---|---|
| CC1(C=O)CC=NC1(F)F | 0.0 |
| C[C@]1(C=O)C[C@@H](F)N=C1F | 3.7 ± 0.7 |
| CC1=COC(N=C(F)F)C1 | 17.7 ± 0.7 |
| C[C@]12C=CN([C@@H]1O)C2(F)F | 45.1 ± 0.7 |

| isomer | energy |
|---|---|
| CC(=C=O)CC(C)C | 0.0 |
| CC(C)CC1CC1=O | 19.3 ± 0.3 |
| CC(C)CC1=C(O)C1 | 39.4 ± 0.3 |

| isomer | energy |
|---|---|
| OC(=[OH+])/C=C/C1CC1 | 0.0 |
| C/C=C\[CH+]CC(=O)O | 3.5 ± 0.3 |
| O=C(O)C[CH+]C1CC1 | 9.5 ± 0.3 |
| OC(=[OH+])CC=C1CC1 | 16.5 ± 0.3 |
| [O+]#CCC(O)C1CC1 | 19.1 ± 0.3 |

| isomer | energy |
|---|---|
| N[C@H]1CCC[C@@H]1SCC=O | 0.0 |
| N[C@H]1CCC[C@@H]1S[C@@H]1CO1 | 21.8 ± 0.7 |
| N=CCCCCSC1CO1 | 35.3 ± 0.7 |